Ring closure (ring of 4), calculated (gas phase, electronic energies; closed-shell steps only)

reaction energy in kJ/mol
C[SiH2]CC(=S)N=C=O → C[SiH2]CC1=NC(=O)S1: 42 ± 2
CCC(=C=S)C(N)OC → CCC1=C([S-])[NH2+]C1OC: 68 ± 3
C=C(Br)C(=C=O)NN → NNC1=C(Br)CC1=O: -44 ± 2
C#CC(N)C(=S)N=C → C#CC(N)C1=NCS1: -3 ± 2
C=C=CC(=C)C=S → C=C1C=C(C=S)C1: -32 ± 2
C[C@@H]1C(S)=C=N[C@H]1SN → C[C@@H]1C(S)=[C-]N2[NH2+]S[C@@H]12: 150 ± 9
CC1=CPC=C=C1F → CC1=C(F)C2=CPC21: 70 ± 3
C=C/C(SCN=C)=C(/C)F → C=NCSC1=CCC1(C)F: 34 ± 3
C=C(C)/C=C\OC(=C)C → C=C(C)OC1C=C(C)C1: 31 ± 2
CO/C(C)=C(C)/C=C\O → CO[C@@]1(C)C(C)=C[C@H]1O: 34 ± 2
N#Cc1c(SS)c[nH][n+]1[S-] → N#CC1=C(SS)C2NN1S2: 226 ± 3
C=C1C(C)=CCCC1OC#N → CC1=C2C[C@@H]1CC[C@@H]2OC#N: 228 ± 3